Loss of methanethiol, calculated barrier and reaction energy (gas phase, electronic energies; products apart; closed-shell steps only; machine-learned potential, ±2 kJ/mol)

barrier, reaction energy in kJ/mol
CSC/C(=C\S)N(C)S | C=C(C=S)N(C)S.CS | 146 | +87
COC/C(N)=C/CSC | C=CC(=N)COC.CS | 150 | +97
CSC1(O)CCOP1 | CS.O=C1CCOP1 | 204 | +51
C=C[C@H](C)[C@H](O)SC | C=CC(C)C=O.CS | 207 | +64
CCCP(CCl)SC | CCC/P=C/Cl.CS | 283 | +168
CSC(C)/C=C\Cl | CC=C=CCl.CS | 340 | +158